Lowest calculated barriers found (gas phase, electronic energies; machine-learned potential, ±0.02 eV)

Start: C[C@H]1OCCB[C@@H]1N

| product | barrier (eV) | reaction energy (eV) | kind |
|---|---|---|---|
| CC1OCC[BH-]1C=[NH2+] | 0.65 | 0.50 | [1,2] shift of a group |